Computed reactant, transition state and product (electronic energies, gas phase; ±2 kJ/mol)

OC/N=N\C=S → O/C=N\N=C/S ([1,5] hydrogen shift)

Start (Å)
O -0.04 -0.79 1.12
C -1.04 0.10 0.79
N -0.64 1.24 -0.07
N 0.41 1.17 -0.70
C 1.31 0.14 -0.88
S 1.07 -1.08 -1.95
H 0.08 -1.42 0.40
H -1.40 0.56 1.71
H -1.88 -0.35 0.27
H 2.27 0.35 -0.43

Saddle point (Å), 80 kJ/mol above the start
O -0.13 -0.83 1.48
C -0.96 0.02 0.81
N -0.53 1.23 0.29
N 0.62 1.30 -0.24
C 1.17 0.33 -0.98
S 0.39 -1.11 -1.43
H 0.43 -1.28 0.82
H -1.92 0.11 1.30
H -1.03 -0.45 -0.34
H 2.11 0.60 -1.43

Product (Å), -129 kJ/mol from the start
O 0.04 0.69 2.30
C -0.88 0.31 1.42
N -0.66 -0.03 0.20
N 0.71 0.05 -0.08
C 1.02 -0.28 -1.28
S -0.02 -0.81 -2.56
H 0.88 0.65 1.81
H -1.89 0.30 1.80
H -1.13 -0.72 -1.81
H 2.07 -0.23 -1.54

Bond lengths, start to saddle to product (Å; atoms in order): C2–H9 1.09, 1.25, 3.40; S6–H9 3.76, 1.90, 1.34